Calculated reactions, lowest barriers found (gas phase, electronic energies; products apart)

Reactant: NC1NCCS1
Product: N=CNCCS
Reaction energy: 3.4 ± 0.4 kcal/mol
Barrier: 27.3 ± 0.4 kcal/mol

Reactant: NC1NCCS1
Product: N/C=N\CCS
Reaction energy: 5.0 ± 0.4 kcal/mol
Barrier: 33.0 ± 0.4 kcal/mol

Reactant: NC1NCCS1
Product: C1=NCCS1.N
Reaction energy: 6.6 ± 0.4 kcal/mol
Barrier: 52.2 ± 0.4 kcal/mol

Reactant: NC1NCCS1
Product: N=CSCCN
Reaction energy: 8.6 ± 0.4 kcal/mol
Barrier: 72.5 ± 0.4 kcal/mol

Reactant: NC1NCCS1
Product: NCCNC=S
Reaction energy: 0.4 ± 0.4 kcal/mol
Barrier: 72.6 ± 0.4 kcal/mol

Reactant: NC1NCCS1
Product: C=CNC(N)S
Reaction energy: 16.4 ± 0.4 kcal/mol
Barrier: 82.2 ± 2.0 kcal/mol